Isomers, calculated energies in kcal/mol (gas phase, electronic energies; best shapes found)

| isomer | energy |
|---|---|
| CC(C)=C(C[SiH3])/[N+]([O-])=C(/C)O | 0.0 |
| CC(C)=C(C[SiH3])C(C)(O)N=O | 8.4 ± 0.8 |
| CC(C)=C(C[SiH3])C1(O)C[NH+]1[O-] | 29.0 ± 0.8 |

| isomer | energy |
|---|---|
| C=CC1=N[C@@H]([SiH3])C[C@@H]1O | 0.0 |
| C=C/C(C=O)=N/C(C)[SiH3] | 15.7 ± 0.6 |
| C=CC1=[NH+][C@@H]([SiH2-])C[C@@H]1O | 43.6 ± 2.1 |

| isomer | energy |
|---|---|
| C[C@H]1NCC(=N)C[C@H]1Cl | 0.0 |
| CC(=N)CC(Cl)C(C)=N | 4.2 ± 0.6 |
| CC1=NN[C@H](C)[C@H](Cl)C1 | 11.9 ± 0.7 |
| C=C1C[C@@H](Cl)[C@@H](C)NN1 | 23.8 ± 0.6 |
| C=CC(Cl)CC(=C)NN | 43.6 ± 0.6 |

| isomer | energy |
|---|---|
| BC/C(Cl)=C(/C)CC | 0.0 |
| BCCC(C)C(=C)Cl | 2.7 ± 0.6 |
| BC(C)(CC)C(=C)Cl | 4.9 ± 0.6 |